Calculated reactions, lowest barriers found (electronic energies, gas phase; products apart; closed-shell steps only)

From N#CN1NSC(=O)C1=C=O
1. N#C[N-]C(=C=O)C(=O)[S+]=N; barrier 150 ± 9 kJ/mol; energy change +77 ± 9 kJ/mol
2. N#C[N+]1=NSC(=O)/C1=C\[O-]; barrier 281 ± 3 kJ/mol; energy change -20 ± 3 kJ/mol
3. C#N.O=C=C1N=NSC1=O; barrier 317 ± 9 kJ/mol; energy change -43 ± 3 kJ/mol

---

From C[C@H]1[C@@H]2CP12
1. C=P/C=C/C; barrier 204 ± 2 kJ/mol; energy change -2 ± 2 kJ/mol
2. C=C/P=C\C; barrier 216 ± 2 kJ/mol; energy change +9 ± 1 kJ/mol
3. CC1=CCP1; barrier 217 ± 8 kJ/mol; energy change -2 ± 2 kJ/mol
4. C/C=C1/CP1; barrier 217 ± 9 kJ/mol; energy change +39 ± 2 kJ/mol
5. C=C1PC1C; barrier 222 ± 9 kJ/mol; energy change +45 ± 2 kJ/mol
6. CC1=PC1C; barrier 319 ± 9 kJ/mol; energy change +33 ± 2 kJ/mol

---

From C=COC(=O)N(C)CC
1. C#C.CCN(C)C(=O)O; barrier 243 ± 3 kJ/mol; energy change +122 ± 3 kJ/mol
2. CCN(C)C(=O)CC=O; barrier 271 ± 3 kJ/mol; energy change -13 ± 3 kJ/mol
3. C=C.C=CO/C(O)=N\C; barrier 289 ± 3 kJ/mol; energy change +194 ± 3 kJ/mol
4. C=C.C=CO/C(O)=N/C; barrier 309 ± 3 kJ/mol; energy change +183 ± 3 kJ/mol
5. C=C.C=COC(=O)NC; barrier 370 ± 3 kJ/mol; energy change +103 ± 3 kJ/mol
6. C[C@H]1OC(=O)N(C)[C@H]1C; barrier 383 ± 3 kJ/mol; energy change -92 ± 3 kJ/mol